Computed reactions and barriers (gas phase, electronic energies; products apart; from a machine-learned potential, ±1.7 kJ/mol)

reactant: O=C(O)C/[CH:1]=C/[CH2:2][O:3]C=[CH2:4]
product: O=C(O)C[CH:1](C=[CH2:2])[CH2:4]C=[O:3]
bonds: broken C2–O3; formed C1–C4
reaction energy: -67 kJ/mol
barrier: 136 kJ/mol

reactant: C=COC/[CH:1]=C/[CH2:2][C:3](=O)[OH:4]
product: C=COC[CH2:1]C=[CH2:2].O=[C:3]=[O:4]
bonds: broken C2–C3, O4–H5; formed C1–H5
reaction energy: -20 kJ/mol
barrier: 203 kJ/mol

reactant: C=COC/C=C/[CH2:1][C:2](=O)[OH:3]
product: C=COC/C=C/[CH:1]=[C:2]=O.[OH2:3]
bonds: broken C1–H4, C2–O3; formed O3–H4
reaction energy: 140 kJ/mol
barrier: 320 kJ/mol

reactant: C=COC/C=C/[CH2:1][C:2](=O)[OH:3]
product: C=COC/C=C/[CH3:1].O=[C:2]=[O:3]
bonds: broken C1–C2, O3–H4; formed C1–H4
reaction energy: -26 kJ/mol
barrier: 324 kJ/mol